Calculated barriers (gas phase, no zero-point energy; relative to separate molecules; closed-shell steps only; ±1 kcal/mol)

NC1=NCC1F.NNC=C=O

| product | barrier (kcal/mol) | kind |
|---|---|---|
| NNCC(=O)NC1=NCC1F | 44.7 | addition |

---

COC(C[SiH3])(OC)c1ccc(C(F)(F)F)cc1

| product | barrier (kcal/mol) | kind |
|---|---|---|
| COC1(OC)C[SiH2]C2C=C1CC=C2C(F)(F)F | 68.6 |  |